Easiest reactions found, calculated (gas phase, no zero-point energy; products apart; closed-shell steps only; from a machine-learned potential)

Start: CC[SiH2]N(O)C#CN1OS1
  CC[SiH2]N(O)C#CN=S=O   Ea = 1 ± 1 kcal/mol; energy change -77 ± 1 kcal/mol

Start: C=NC(C)(C/C=N\C)OCC
  C=N[C@@H]1CN[C@@](C)(OCC)C1   Ea = 43 ± 1 kcal/mol; energy change -16 ± 1 kcal/mol
  C=NC(=C)C/C=N\C.CCO   Ea = 64 ± 1 kcal/mol; energy change 20 ± 1 kcal/mol
  C=NC(C)(C[C]NC)OCC   Ea = 82 ± 1 kcal/mol; energy change 32 ± 1 kcal/mol

Start: CC(S)CS
  C=CCS.S   Ea = 70 ± 1 kcal/mol; energy change 23 ± 1 kcal/mol
  C/C=C/S.S   Ea = 71 ± 1 kcal/mol; energy change 21 ± 1 kcal/mol
  CC1CS1.S   Ea = 72 ± 1 kcal/mol; energy change 18 ± 1 kcal/mol
  C=C(C)S.S   Ea = 74 ± 1 kcal/mol; energy change 19 ± 1 kcal/mol
  CC=S.CS   Ea = 83 ± 2 kcal/mol; energy change 23 ± 1 kcal/mol